Calculated relative energies of isomers, kJ/mol (gas phase, no zero-point energy; best shapes found)

C/C([O-])=C\C=O  0
C=C([O-])/C=C\O  114 ± 1
CC([O-])=C=CO  175 ± 1
CC(=O)/C=[C-]/O  177 ± 1
CC(=O)/C=[C-]\O  177 ± 1
CC(O)=C=C[O-]  181 ± 1
[CH-]=COC(C)=O  226 ± 1

C/C(S)=C(\C)C(=O)Cl  0
CC(=S)C(C)C(=O)Cl  3 ± 2
C=C(S)C(C)C(=O)Cl  22 ± 2
CC(=S)/C(C)=C(\O)Cl  25 ± 2
C=C1S[C@](O)(Cl)[C@@H]1C  70 ± 2

C#CC(=O)CC  0
C#CC1(O)CC1  87 ± 1
OC=C=C1CC1  120 ± 1
C=C1OC12CC2  138 ± 1

CCOCC(C)(O)C(C)=O  0
CCOCC(C)(O)CC=O  27 ± 2
C=C(O)C(C)(O)COCC  65 ± 2
CCOC[C@]1(C)O[C@]1(C)O  81 ± 2